Calculated relative energies of isomers, kcal/mol (gas phase, electronic energies; best shapes found; ±0.6 kcal/mol)

isomer,energy
CC1=CCC(C)=NC1P,0
C[C@H]1C(P)=N[C@@]2(C)C[C@@H]12,12
CC1=CCC(C)=[NH+][C-]1P,23
C=C1[C@H](P)N[C@]2(C)C[C@H]12,24